Easiest calculated reactions found for C=C[N+](=O)[O-], by partner (gas phase, electronic energies; relative to separate molecules)

- trimethylphosphine → C=CN1OP(C)(C)(C)O1 (barrier 17.9 ± 0.6 kcal/mol, reaction energy -16.8 ± 0.7 kcal/mol)
- boron trifluoride → [O-]/[N+](=C/CF)OB(F)F (barrier 24.7 ± 0.7 kcal/mol, reaction energy 12.3 ± 0.6 kcal/mol)
- dimethylamine → CN(C)C/C=[N+](/[O-])O (barrier 8.1 ± 0.6 kcal/mol, reaction energy -10.1 ± 0.6 kcal/mol)
- hydrogen bromide → [O-]/[N+](O)=C/CBr (barrier 13.2 ± 0.4 kcal/mol, reaction energy -8.0 ± 0.5 kcal/mol)
- nitric acid → O=[N+]([O-])C1CON(O)O1 (barrier 32.7 ± 0.6 kcal/mol, reaction energy -7.9 ± 0.7 kcal/mol)
- dimethylborane → CB(C)CC[N+](=O)[O-] (barrier 7.0 ± 0.6 kcal/mol, reaction energy -37.4 ± 0.6 kcal/mol)
- hydrogen fluoride → [O-]/[N+](O)=C/CF (barrier 28.0 ± 0.5 kcal/mol, reaction energy 1.8 ± 0.4 kcal/mol)
- hydrogen chloride → [O-]/[N+](O)=C/CCl (barrier 17.9 ± 0.4 kcal/mol, reaction energy -4.8 ± 0.4 kcal/mol)
- methanethiol → CSC/C=[N+](/[O-])O (barrier 18.8 ± 0.5 kcal/mol, reaction energy -12.2 ± 0.5 kcal/mol)
- hydrogen cyanide → [O-][N+]1=CCN=CO1 (barrier 30.9 ± 0.5 kcal/mol, reaction energy -7.1 ± 0.5 kcal/mol)
- silane → C/C=[N+](/[O-])O[SiH3] (barrier 30.8 ± 0.5 kcal/mol, reaction energy -42.4 ± 0.4 kcal/mol)
- formonitrile oxide → C=CN([O-])OC=[N+]=O (barrier 27.3 ± 2.1 kcal/mol, reaction energy 20.0 ± 2.1 kcal/mol)
- hydrogen sulfide → [O-]/[N+](O)=C/CS (barrier 24.5 ± 0.5 kcal/mol, reaction energy -8.8 ± 0.4 kcal/mol)
- water → [O-]/[N+](O)=C/CO (barrier 28.6 ± 0.4 kcal/mol, reaction energy 0.5 ± 0.4 kcal/mol)
- methylborane → CBC(C)[N+](=O)[O-] (barrier -1.7 ± 0.5 kcal/mol, reaction energy -39.6 ± 0.5 kcal/mol)
- methyl azide → CN1CC([N+](=O)[O-])N=N1 (barrier 13.9 ± 0.6 kcal/mol, reaction energy -26.0 ± 0.6 kcal/mol)